Easiest reactions found, calculated (gas phase, no zero-point energy)

reaction, barrier, reaction energy (kJ/mol)
C/C(=C\N=O)CN >> CC1(CN)C=NO1  159 ± 2  -11 ± 2
C/C(=C\N=O)CN >> NCC1C=NOC1  254 ± 2  -81 ± 2
C/C(=C\N=O)CN >> CC(=C=NO)CN  257 ± 2  12 ± 2
C/C(=C\N=O)CN >> CC1(CN=O)CN1  270 ± 2  60 ± 2
C/C(=C\N=O)CN >> CC(=C/N)/C=N/O  324 ± 2  -92 ± 2
C/C(=C\N=O)CN >> CC1(/C=N/O)CN1  341 ± 9  -12 ± 2